Calculated reactions, lowest barriers found (gas phase, no zero-point energy; products apart; from a machine-learned potential)

**O=C1S[C@H](Br)[C@H]2C[C@@H]12**
- O=C1C2CC2[CH-][S+]1Br: ΔE = 29.9 ± 0.6 kcal/mol, Ea = 42.4 ± 0.6 kcal/mol  ([1,2] shift of a group)
- C=C1CC(=O)SC1Br: ΔE = -4.8 ± 0.6 kcal/mol, Ea = 64.8 ± 0.7 kcal/mol
- O=C[C@@H]1C[C@@H]1C(=S)Br: ΔE = 26.1 ± 0.6 kcal/mol, Ea = 73.7 ± 0.6 kcal/mol
- OC1=C2C[C@@H]2[C@@H](Br)S1: ΔE = 52.5 ± 0.6 kcal/mol, Ea = 78.9 ± 0.6 kcal/mol  ([1,3] hydrogen shift)
- O=C=C1C[C@@H]1[C@H](S)Br: ΔE = 40.9 ± 0.6 kcal/mol, Ea = 94.2 ± 0.6 kcal/mol

* * *

**CC(N)N(C)/C=C/F**
- C/N=C/CF.CC=N: ΔE = 10.4 ± 0.6 kcal/mol, Ea = 46.4 ± 0.6 kcal/mol
- C/N=C\CF.CC=N: ΔE = 14.1 ± 0.6 kcal/mol, Ea = 49.7 ± 0.6 kcal/mol
- C/N=C\CF.C=CN: ΔE = 17.1 ± 0.6 kcal/mol, Ea = 54.5 ± 0.6 kcal/mol
- CC=N.CN/C=C/F: ΔE = 15.7 ± 0.6 kcal/mol, Ea = 58.1 ± 0.6 kcal/mol
- C#CN(C)C(C)N.F: ΔE = 23.5 ± 0.6 kcal/mol, Ea = 74.6 ± 0.6 kcal/mol  (loss of hydrogen fluoride)
- C[C@H]1N[C@@H](F)CN1C: ΔE = -19.7 ± 0.6 kcal/mol, Ea = 78.5 ± 2.1 kcal/mol

* * *

**C=C(N)NC(O)(F)NO**
- CC(=N)N.O=C(F)NO: ΔE = -6.3 ± 0.6 kcal/mol, Ea = 16.5 ± 0.6 kcal/mol
- C=C(N)NC(=O)NO.F: ΔE = -4.4 ± 0.6 kcal/mol, Ea = 18.3 ± 0.6 kcal/mol  (loss of hydrogen fluoride)
- C/C(N)=[NH+]\C([O-])(F)NO: ΔE = 0.5 ± 0.6 kcal/mol, Ea = 19.4 ± 0.6 kcal/mol  ([1,5] hydrogen shift)
- C=C(N)N.O=C(F)NO: ΔE = 3.2 ± 0.6 kcal/mol, Ea = 38.4 ± 0.7 kcal/mol
- CC(=N)N.O/N=C(/O)F: ΔE = 7.6 ± 0.6 kcal/mol, Ea = 44.7 ± 0.7 kcal/mol